Calculated reactions, lowest barriers found (electronic energies, gas phase; products apart)

COCC1C=CC=CC=C1

| product | reaction energy (kcal/mol) | barrier (kcal/mol) | kind |
|---|---|---|---|
| COCC1=CC=CCC=C1 | +0.5 ± 0.4 | 39.4 ± 0.5 | [1,5] hydrogen shift |
| CO[C@@H]1[C@H]2C=CC=CC[C@H]21 | +12.3 ± 0.4 | 63.7 ± 0.4 |  |
| CO[C@@H]1[C@@H]2C=CCC=C[C@@H]21 | +18.3 ± 0.4 | 64.5 ± 2.0 |  |
| COC[C@@H]1C=C[C@@H]2C=C[C@H]21 | +58.9 ± 0.5 | 90.4 ± 0.5 | ring closure (ring of 4) |
| COC[C@@H]1C=C=C[C@@H]2C[C@@H]21 | +49.9 ± 0.4 | 121.2 ± 2.1 |  |

FC(F)NC(=S)Nc1ccc(C(F)(F)F)cc1

| product | reaction energy (kcal/mol) | barrier (kcal/mol) | kind |
|---|---|---|---|
| FC(F)N/C(S)=N\c1ccc(C(F)(F)F)cc1 | +11.6 ± 1.2 | 34.8 ± 1.2 | [1,3] hydrogen shift |
| FC(F)/N=C(/S)Nc1ccc(C(F)(F)F)cc1 | +12.4 ± 1.2 | 35.4 ± 1.2 | [1,3] hydrogen shift |
| FC(F)/N=C(\[S-])[NH2+]c1ccc(C(F)(F)F)cc1 | +27.5 ± 1.2 | 46.9 ± 1.2 | [1,3] hydrogen shift |
| F.F/C=N/C(=S)Nc1ccc(C(F)(F)F)cc1 | +18.1 ± 1.2 | 57.0 ± 1.2 | loss of hydrogen fluoride |
| FC(F)NC(=S)/N=C1\C=CC(C(F)(F)F)=CC1 | +27.9 ± 1.2 | 79.8 ± 1.2 | hydrogen shift |

O=C(O)CNC(=S)NC(F)F

| product | reaction energy (kcal/mol) | barrier (kcal/mol) | kind |
|---|---|---|---|
| O=C(O)CN/C(S)=N\C(F)F | +14.4 ± 0.8 | 38.2 ± 0.8 | [1,3] hydrogen shift |
| OC1(O)CN=C(NC(F)F)S1 | +17.2 ± 0.8 | 39.3 ± 0.8 |  |
| O=C(O)C[NH2+]/C([S-])=N/C(F)F | +24.2 ± 0.8 | 48.9 ± 0.8 | [1,3] hydrogen shift |
| O=C(O)C/N=C(\[S-])[NH2+]C(F)F | +33.6 ± 0.8 | 50.1 ± 0.8 | [1,3] hydrogen shift |
| OC1=CNC(S)(NC(F)F)O1 | +42.3 ± 0.8 | 54.1 ± 0.8 |  |
| F.O=C(O)CNC(=S)/N=C/F | +16.5 ± 0.8 | 54.6 ± 0.8 | loss of hydrogen fluoride |
| F.O=C(O)CNC(=S)/N=C\F | +19.2 ± 0.8 | 57.7 ± 0.8 | loss of hydrogen fluoride |
| OC1(O)CN/C(=N\C(F)F)S1 | +19.3 ± 0.8 | 63.4 ± 0.8 |  |

OCCOC(O)O

| product | reaction energy (kcal/mol) | barrier (kcal/mol) | kind |
|---|---|---|---|
| O=CO.OCCO | +1.8 ± 0.3 | 40.5 ± 0.3 | loss of formic acid |
| O.O=COCCO | -1.1 ± 0.3 | 42.9 ± 0.3 | loss of water |
| O.O[C]OCCO | +39.9 ± 0.3 | 53.2 ± 0.3 | loss of water |
| C=CO.OC(O)O | +12.1 ± 0.3 | 78.2 ± 0.3 |  |
| O=C(O)OCCO.[H][H] | +4.1 ± 0.3 | 78.4 ± 0.3 | loss of hydrogen |
| C=O.COC(O)O | +21.4 ± 0.3 | 104.9 ± 0.3 | loss of formaldehyde |